Ring closure (ring of 4), calculated (electronic energies, gas phase; machine-learned potential)

(reaction energy, barrier; kcal/mol)
CC(F)/C(Cl)=C(/S)N=O → C[C@H](F)[C@]1(Cl)ON=C1S: -4.3 ± 0.6, 29.5 ± 0.7
C=NC(NN)=C(C)C → CC1(C)CN=C1NN: -7.5 ± 0.6, 34.0 ± 0.6
C=C/C(=C/O)CCl → OC1CC=C1CCl: 12.0 ± 0.5, 39.4 ± 0.5
CC1C=C(O)N=C(P)OC1 → C[C@H]1CO[C@@]2(P)N=C(O)[C@@H]12: 3.9 ± 0.7, 39.7 ± 0.7
CC1=C(N=O)OCOC1 → CC12COCOC1=NO2: 4.1 ± 0.6, 40.2 ± 0.6
C=N/C(C)=C(\C)CF → CC1=NCC1(C)CF: -2.6 ± 0.6, 40.6 ± 0.6
C=C(C)C(C)=C(Cl)Cl → CC1=C(C)C(Cl)(Cl)C1: -2.3 ± 0.6, 41.3 ± 0.6
C=C=N/C(C)=C\C(C)N → C=C1N=C(C)[C@H]1[C@@H](C)N: -6.1 ± 0.6, 41.6 ± 0.6
C=CC(=C)/C=C/CC → C=CC1=CC(CC)C1: 6.3 ± 0.3, 42.0 ± 0.3
C=CC(=C)/C=C/CC → CC/C=C/C1=CCC1: 6.0 ± 0.3, 42.4 ± 0.4
CC1(C#CN)CCN1 → CC12[C-]=C(N)[NH+]1CC2: 46.0 ± 0.6, 47.5 ± 0.6
C=C(C)C(=O)[SiH2]S → CC1=C([SiH2]S)OC1: 22.5 ± 0.5, 53.8 ± 0.5